Calculated barriers (gas phase, no zero-point energy; machine-learned potential)

From C=NC#C[SiH2]SC
- CSCN=C=C=[SiH2]: activation energy 48.2 ± 0.5 kcal/mol
- C=NC1=C[SiH]1SC: activation energy 57.4 ± 0.5 kcal/mol
- C=N[C]/C=[SiH]\SC: activation energy 61.9 ± 0.5 kcal/mol
- C=NC1=C[SiH2]SC1: activation energy 74.0 ± 2.1 kcal/mol
- C1=C[SiH2]SCCN=1: activation energy 75.2 ± 0.5 kcal/mol
- C1#C[SiH2]SCCN1: activation energy 93.7 ± 0.5 kcal/mol

From CC(=O)/C(C)=C(\O)CO
- C/C(O)=C(\C)C(=O)CO: activation energy 1.5 ± 0.4 kcal/mol
- C.CC(=C=O)C(=O)CO: activation energy 67.0 ± 0.5 kcal/mol
- C=C(O)/C(C)=C(\O)CO: activation energy 75.1 ± 0.4 kcal/mol
- CC(=O)C(C)=C=CO.O: activation energy 96.6 ± 0.4 kcal/mol
- C=O.CC(=O)/C(C)=C\O: activation energy 103.5 ± 0.4 kcal/mol
- CC(=O)C(C)=C=O.CO: activation energy 108.1 ± 0.4 kcal/mol

From C1=NC2(C1)CCO2
- C=C/N=C1\CCO1: activation energy 26.8 ± 0.5 kcal/mol
- C#N.C=C1CCO1: activation energy 59.3 ± 0.5 kcal/mol
- C=C.O=C1CC=N1: activation energy 60.5 ± 0.5 kcal/mol
- C=C1CC=N1.C=O: activation energy 64.4 ± 2.1 kcal/mol
- [C-]#[N+]C1(C)CCO1: activation energy 73.4 ± 0.6 kcal/mol

From C=C(C)NC#CCS
- CC1=[NH+][C-]=C(CS)C1: activation energy 39.8 ± 0.6 kcal/mol
- C=C1CC(CS)[C]N1: activation energy 58.8 ± 0.6 kcal/mol
- C#CC.N=C=CCS: activation energy 63.7 ± 0.6 kcal/mol
- CC1=NC=C(CS)C1: activation energy 73.4 ± 0.6 kcal/mol

From C#CC(=S)NC(=C)C=O
- C#C/C(S)=N\C(=C)C=O: activation energy 41.7 ± 0.6 kcal/mol
- C#CC1([S-])CC(C=O)=[NH+]1: activation energy 67.5 ± 2.1 kcal/mol
- C=C(C=O)/N=C1\SC1=C: activation energy 74.4 ± 0.7 kcal/mol
- C#C.C=C(C=O)N=C=S: activation energy 79.8 ± 0.7 kcal/mol
- C=C1NC(S)=C=CC1=O: activation energy 85.5 ± 0.6 kcal/mol

From C=C(SCC)C1(C)COC1
- C=C.CC(=S)C1(C)COC1: activation energy 46.5 ± 0.7 kcal/mol
- C=C(C)C(=C)SCC.C=O: activation energy 67.3 ± 0.7 kcal/mol
- C=C(SCC)/C(C)=C/OC: activation energy 75.7 ± 2.1 kcal/mol
- C=C=C(C)C[O+]=C.CC[S-]: activation energy 87.8 ± 2.1 kcal/mol